Lowest calculated barriers found (electronic energies, gas phase; products apart)

Start: CCC(/C=C/CS)OC
→ C=O.CC/C=C\CCS: Ea = 52 ± 1 kcal/mol, ΔE = +13 ± 1 kcal/mol
→ CC[C@H](C[C@H]1CS1)OC: Ea = 56 ± 1 kcal/mol, ΔE = -3 ± 1 kcal/mol
→ CC[C@H](C[C@@H]1CS1)OC: Ea = 56 ± 1 kcal/mol, ΔE = -3 ± 1 kcal/mol
→ CC[C@H](OC)[C@H]1CCS1: Ea = 59 ± 2 kcal/mol, ΔE = -1 ± 1 kcal/mol
→ CO[C@H]1CC[C@H]1CCS: Ea = 76 ± 2 kcal/mol, ΔE = +5 ± 1 kcal/mol
→ CCC=C=CCS.CO: Ea = 78 ± 1 kcal/mol, ΔE = +29 ± 1 kcal/mol
→ CC/C=C/C=C/S.CO: Ea = 82 ± 1 kcal/mol, ΔE = +13 ± 1 kcal/mol